Easiest reactions found, calculated (gas phase, no zero-point energy; products apart; closed-shell steps only; from a machine-learned potential)

reaction, reaction energy, barrier (kcal/mol)
COC1=CC(CN)C1>>C=C(/C=C\CN)OC  -5.8 ± 0.6  39.5 ± 0.6
COC1=CC(CN)C1>>C=N.COC1C=CC1  +30.9 ± 0.6  63.1 ± 0.6
COC1=CC(CN)C1>>C=N.CO[C@]12C[C@H]1C2  +50.1 ± 0.6  69.4 ± 0.6
COC1=CC(CN)C1>>CO[C@@H]1C[C@H]2[C@H](N)[C@H]21  +10.9 ± 0.6  74.2 ± 0.6
COC(=O)C#CC1=CCN1>>C=CC(=N)C#CC(=O)OC  -18.9 ± 0.7  29.3 ± 0.7
COC(=O)C#CC1=CCN1>>COC([O-])=C=C=C1CC=[NH+]1  +24.0 ± 0.7  49.7 ± 0.7
COC(=O)C#CC1=CCN1>>COC(=O)C=C=C1C=CN1  -0.1 ± 0.7  79.8 ± 0.8
N/C=C1\C=CCCC1>>N=CC1=CCCCC1  -2.3 ± 0.6  69.6 ± 0.6
N/C=C1\C=CCCC1>>NCC1=CC=CCC1  +5.6 ± 0.6  71.2 ± 0.6
N/C=C1\C=CCCC1>>N[C@@H]1C2=CCCC[C@@H]21  +37.4 ± 0.6  72.0 ± 0.6
CC[C@@H](C#COC)[C@@H](S)Cl>>CCC(C#COC)C=S.Cl  +16.5 ± 0.7  40.9 ± 0.7
CC[C@@H](C#COC)[C@@H](S)Cl>>CCC=C=COC.S=CCl  +14.6 ± 0.7  41.3 ± 0.7
CC[C@@H](C#COC)[C@@H](S)Cl>>CC[C@@H]1[C@H](Cl)S[C@H]1[C]OC  +13.8 ± 0.7  43.6 ± 2.2
CC[C@@H](C#COC)[C@@H](S)Cl>>C=C.COC=C=CC(S)Cl  +24.2 ± 0.7  57.4 ± 0.7
CC[C@@H](C#COC)[C@@H](S)Cl>>CCCC#COC.S=CCl  +23.1 ± 0.7  79.3 ± 0.7
CCC1CCNO1>>C=C.NCCC=O  -6.2 ± 0.5  71.3 ± 2.1
CCC1CCNO1>>CCC(=O)CCN  -38.4 ± 0.5  81.4 ± 2.1
CCC1CCNO1>>CC/C=C/CNO  +12.1 ± 0.5  82.7 ± 0.5
O=C1OC2NN12>>O=C=NNC=O  -42.7 ± 0.4  20.3 ± 0.4
O=C1OC2NN12>>C1=NN1.O=C=O  -11.6 ± 0.4  33.1 ± 0.5
O=C1OC2NN12>>Oc1n[nH+][c-]o1  -19.7 ± 0.4  115.5 ± 0.5
CCCN(CN)OC>>CC/C=N/CN.CO  -17.7 ± 0.6  57.3 ± 0.6
CCCN(CN)OC>>CCC/N=C/N.CO  -26.5 ± 0.6  59.4 ± 0.6
CCCN(CN)OC>>C=N.CCCNOC  +24.1 ± 0.6  71.9 ± 0.6
CCCN(CN)OC>>CCCN(N)COC  -8.3 ± 0.6  79.9 ± 0.6
CCCN(CN)OC>>C=CC.CONCN  +23.1 ± 0.6  80.5 ± 0.6
N/C(O)=C\C1COS1>>N=C(O)/C=C/COS  -9.6 ± 0.6  25.4 ± 0.6
N/C(O)=C\C1COS1>>NC(=O)/C=C/COS  -20.6 ± 0.6  30.5 ± 0.6
N/C(O)=C\C1COS1>>NC(=O)CC1COS1  -21.3 ± 0.6  43.6 ± 0.6
N/C(O)=C\C1COS1>>COS/C=C/C(=N)O  -13.5 ± 0.6  58.5 ± 0.6